Computed reactions and their energies (gas phase, no zero-point energy; products apart; ±0.6 kcal/mol)

product, reaction energy (kcal/mol)

Start: OCSC1=NCCOC1
C=O.S=C1COCCN1	12.8  (loss of formaldehyde)
OCN1CCOCC1=S	-8.8  ([1,3] shift of a group)
C=S.OC1=NCCOC1	19.7
C=C/N=C(\CO)SCO	11.3